Calculated reaction energies (gas phase, electronic energies; products apart; closed-shell steps only; ±2 kJ/mol)

Reactions of C=CCOC(=O)CCl
  O=C(CCl)OC1CC1   ΔE 29 kJ/mol
  C=C=C.O=C(O)CCl   ΔE 105 kJ/mol
  C=CCO/C(O)=C\Cl   ΔE 115 kJ/mol
  O=CCCC(=O)CCl   ΔE -23 kJ/mol
  C=CCO.O=C=CCl   ΔE 189 kJ/mol
  OC1(CCl)C=CCO1   ΔE 7 kJ/mol
  O=C1OCCCC1Cl   ΔE -66 kJ/mol


Reactions of C=C=C=C(C)OCO
  C=C=CC(C)=O.C=O   ΔE -10 kJ/mol
  C=CC#CC.O=CO   ΔE -61 kJ/mol
  C=C=C=C(C)O.C=O   ΔE 72 kJ/mol
  C=C(C#CC)OCO   ΔE -20 kJ/mol
  C=C=C(CO)C(C)=O   ΔE -103 kJ/mol


Reactions of CC1(C)OC1CS
  CC(C)(O)C1CS1   ΔE -65 kJ/mol
  C=C(C)C(O)CS   ΔE -33 kJ/mol
  CC(C)(O)/C=C/S   ΔE -36 kJ/mol
  CC(C)C(=O)CS   ΔE -86 kJ/mol


Reactions of C=CC(O)OC(C)=O
  C=CC=O.CC(=O)O   ΔE 38 kJ/mol
  CC(=O)OC/C=C/O   ΔE 15 kJ/mol
  C=C=CO.CC(=O)O   ΔE 141 kJ/mol
  C=C1O[C@H](C)[C@H](O)O1   ΔE 53 kJ/mol
  C=CC(O)OC(=C)O   ΔE 118 kJ/mol
  C[C@]12C[C@H](O1)[C@@H](O)O2   ΔE 111 kJ/mol


Reactions of C=CC/C=C/C(=C)Br
  C=CCC1C=C(Br)C1   ΔE 37 kJ/mol
  BrC1=C[C@H]2C[C@H]2CC1   ΔE -60 kJ/mol
  BrC1=C[C@H]2C[C@@H]2CC1   ΔE 86 kJ/mol
  C=C(Br)[C@H]1C[C@@H]2C[C@@H]21   ΔE 56 kJ/mol
  C=C/C=C\C=C(/C)Br   ΔE -27 kJ/mol
  C#C.C=CCC(=C)Br   ΔE 178 kJ/mol


Reactions of C=C(N)CCC=O
  C=C1CCC(O)N1   ΔE -21 kJ/mol
  N=C1CCC(O)C1   ΔE -34 kJ/mol
  NC1=CCC(O)C1   ΔE -26 kJ/mol
  CC(=[NH2+])C/C=C\[O-]   ΔE 164 kJ/mol
  NC1CCC(=O)C1   ΔE -67 kJ/mol
  C=COCC(=C)N   ΔE 76 kJ/mol
  N=C1CCCOC1   ΔE 2 kJ/mol
  CC(=N)CCC=O   ΔE -15 kJ/mol


Reactions of CNC(=O)C(=N)BP
  CNC(=O)C1NB1P   ΔE -39 kJ/mol
  C/N=C(/O)C(=N)BP   ΔE 77 kJ/mol
  CNC(=O)C(=[NH2+])[BH-]=P   ΔE -7 kJ/mol
  C/[NH+]=C(\O)C(=N)[B-]#[PH2]   ΔE 239 kJ/mol
  CN=C=O.N=CBP   ΔE 106 kJ/mol


Reactions of C/C=C(\C#CS)CC
  C/C=C(\C=C=S)CC   ΔE -43 kJ/mol
  C=C/C(=C/[C]S)CC   ΔE 123 kJ/mol
  C=C.CC=C=C=CS   ΔE 154 kJ/mol
  CCC1(C#CS)CC1   ΔE 41 kJ/mol